Isomers, calculated energies in kcal/mol (gas phase, electronic energies; best shapes found; from a machine-learned potential, ±0.8 kcal/mol)

CC[C@]1(COC)OCC[C@H]1O < CCOC(C=O)(CC)COC < CCC(COC)OCCC=O
0, 11, 12

CBOC(CC1CCC1)SC < BOC(C)(CC1CCC1)SC < C[BH2-]O/C(CC1CCC1)=[S+]\C
0, 11, 31

O=S(=O)(O)OCc1ccco1 < O=S(=O)([O-])[OH+]Cc1ccco1 < C=C1OC=CC1OS(=O)(=O)O < O=S1(=O)OC[C@H]2C=C[C@@H](O2)O1
0, 15, 17, 76

CN(C)COS(=O)(=O)O < CN(C)C[OH+]S(=O)(=O)[O-] < CN1COS(=O)(O)(O)C1 < CN(C)C1OS1(=O)(O)O
0, 14, 42, 62